Calculated start, saddle point and product (electronic energies, gas phase; ±0.6 kcal/mol)

CC(=S)OCC(F)F → CC(=O)SCC(F)F ([1,3] shift of a group)

14
reactant, positions in Å
C -1.33 1.96 -0.77
C -0.09 1.14 -0.80
S 1.23 1.44 -1.71
O -0.22 0.10 0.03
C 0.87 -0.80 0.15
C 0.45 -1.84 1.15
F 0.36 -1.29 2.38
F 1.41 -2.80 1.20
H -1.23 2.84 -1.40
H -1.54 2.26 0.26
H -2.17 1.36 -1.11
H 1.08 -1.27 -0.81
H 1.77 -0.29 0.49
H -0.50 -2.31 0.92

14
transition state, 50.1 kcal/mol above the reactant
C -1.62 1.97 -0.68
C -0.45 1.03 -0.54
S 1.09 1.44 -1.02
O -0.66 -0.10 -0.03
C 1.21 -0.92 -0.12
C 0.76 -1.71 1.07
F 0.84 -0.96 2.19
F 1.66 -2.72 1.21
H -1.45 2.72 -1.43
H -1.77 2.45 0.29
H -2.52 1.39 -0.91
H 1.03 -1.39 -1.08
H 2.22 -0.57 0.02
H -0.23 -2.14 1.00

14
product, -14.4 kcal/mol relative to the reactant
C -2.02 1.54 -0.77
C -1.01 0.43 -0.59
S 0.66 1.02 -0.41
O -1.30 -0.74 -0.55
C 1.47 -0.57 -0.18
C 1.33 -1.10 1.23
F 1.99 -0.29 2.10
F 1.91 -2.32 1.29
H -1.63 2.31 -1.43
H -2.21 2.00 0.20
H -2.94 1.12 -1.17
H 1.03 -1.29 -0.87
H 2.52 -0.43 -0.40
H 0.29 -1.19 1.56

Changing bonds at start, saddle and product (Å; atoms numbered as listed): O4-C5 1.42, 2.04, 2.80; S3-C5 2.93, 2.53, 1.80